Calculated relative energies of isomers, kJ/mol (gas phase, no zero-point energy; best shapes found; ±3 kJ/mol)

C=CC[SiH2]O[Si](C)(C)CC < C[Si](C)(C)C1CCC[SiH2]O1 < C[Si](C)(C)CC1CO[SiH2]C1 < C=CC[SiH2]CO[Si](C)(C)C < C=C(C)[SiH2]OC[Si](C)(C)C < C=CC[SiH2]OC[Si](C)(C)C
0, 101, 105, 180, 181, 185